Computed reactions and their energies (gas phase, electronic energies; relative to separate molecules; products apart, ions in contact; ±2 kJ/mol)

Reactant: CN.CN(C)/C=C/Br
Product: CNC(CBr)N(C)C
Reaction energy: -83 kJ/mol

Reactant: CN.CN(C)/C=C/Br
Product: C#CN(C)C.C[NH3+].[Br-]
Reaction energy: 52 kJ/mol

Reactant: CN.CN(C)/C=C/Br
Product: CN(C)CC(Br)CN
Reaction energy: -98 kJ/mol


Reactant: CN.CN(C)/C=C/S(C)=O
Product: C=N.CN(C)C[CH-][S+](C)O
Reaction energy: 124 kJ/mol